Isomers, calculated energies in kcal/mol (gas phase, electronic energies; best shapes found)

isomer,energy
N[C@@H]1C[C@]2(SCCl)CN(N1)S2,0.0
N[C@@H]1C[C@]([S-])(SCCl)CN=[NH+]1,10.1 ± 0.8
N=CCC1(SCCl)CN(N)S1,11.1 ± 0.8
[NH3+][C@@H]1C[C@]([S-])(SCCl)CN=N1,21.5 ± 0.9
N[C@@H]1C[C@]2(SCCl)[CH-]N([NH2+]1)S2,67.6 ± 0.8

---

isomer,energy
CC1=CCCC=C1C,0.0
CC1=C(C)CCC=C1,0.6 ± 0.3
CC1=C(C)[C@@H]2C[C@@H]2C1,10.4 ± 0.3

---

isomer,energy
CCC1(O)C=COC1,0.0
CCC(=O)/C=C\OC,5.4 ± 0.3
CC/C(=C/C=O)OC,8.4 ± 0.3
C/C=C(O)/C=C\OC,13.2 ± 0.3
CCC(O)=C=COC,30.3 ± 0.3

---

isomer,energy
N=CN/N=C(\[O-])C#[S+],0.0
S=CC1=NNC=NO1,7.2 ± 0.6
S=C=C1ONC2NN12,51.2 ± 0.6

---

isomer,energy
CC1=NC(C)=C(O)[S+](C)[BH2-]1,0.0
C[SH+][BH2-]C1(C)N=C(C)C1=O,13.5 ± 0.7
B/C(C)=N\C(C)=C(/O)SC,16.0 ± 0.7
CC1=NC2(C)[BH2-][S+](C)C12O,20.1 ± 0.7

---

isomer,energy
N#CC1(O)COC1=S,0.0
N#CC1(CO)OC1=S,13.2 ± 0.6
C=[O+]/C([S-])=C(\O)C#N,37.5 ± 2.1